Calculated reactions (gas phase, electronic energies; products apart)

reactant: C/[C:1](=C\[C:2](C)(C)[CH2:3][OH:4])CS
product: C[CH:1](C=[C:2](C)C)CS.[CH2:3]=[O:4]
bonds: broken C2–C3, O4–H5; formed C1–H5
barrier: 48.8 ± 0.7 kcal/mol
reaction energy: 16.2 ± 0.7 kcal/mol

reactant: CC(C)(CO)/[CH:2]=[C:1](\C)C[SH:3]
product: CC(C)(CO)[CH2:2][C:1]1(C)C[S:3]1
bonds: broken S3–H4; formed C1–S3, C2–H4
barrier: 50.7 ± 0.7 kcal/mol
reaction energy: -3.9 ± 0.7 kcal/mol

reactant: CC(C)(/C=[C:1](\C)[CH2:2][SH:3])CO
product: CC(C)(/C=[CH:1]/C)CO.[CH2:2]=[S:3]
bonds: broken C1–C2, S3–H4; formed C1–H4
barrier: 55.8 ± 2.1 kcal/mol
reaction energy: 24.5 ± 0.7 kcal/mol

reactant: CC(C)(C[OH:3])/[CH:2]=[C:1](\C)CS
product: CC1(C)C[O:3][C:1](C)(CS)[CH2:2]1
bonds: broken O3–H4; formed C1–O3, C2–H4
barrier: 71.3 ± 0.7 kcal/mol
reaction energy: -15.6 ± 0.7 kcal/mol

reactant: CC(C)(C[OH:3])/[CH:2]=[C:1](\C)CS
product: CC1(C)C[O:3][C@H:2]1[C@@H:1](C)CS
bonds: broken O3–H4; formed C1–H4, C2–O3
barrier: 77.4 ± 0.7 kcal/mol
reaction energy: 4.0 ± 0.7 kcal/mol

reactant: C/C(=C\[C:1](C)(C)[CH2:2][OH:3])CS
product: C/C(=C\[CH:1](C)C)CS.[CH2:2]=[O:3]
bonds: broken C1–C2, O3–H4; formed C1–H4
barrier: 92.8 ± 0.7 kcal/mol
reaction energy: 17.1 ± 0.7 kcal/mol